Easiest reactions found, calculated (gas phase, electronic energies; reactants and products apart; closed-shell steps only)

product, barrier, reaction energy (kJ/mol)

From CC/N=N\C(=O)Cl
C/C=N\N=C(/O)Cl	158 ± 2	-46 ± 2  ([1,5] hydrogen shift)


From N#C[C@@]1(CN)S[C@@H]1O
N#CC(S)(C=O)CN	155 ± 2	-3 ± 2
N#C[C-](CN)/[S+]=C\O	222 ± 9	+170 ± 2  (ring opening)
N#C/C(CN)=C(/O)S	228 ± 9	-28 ± 2
N#C[C@@]1([C@@H](O)S)CN1	235 ± 2	+72 ± 2
N#C/C(=C\N)C(O)S	244 ± 9	-20 ± 2
C=N.N=C=C1SC1O	284 ± 2	+261 ± 2
N#C/C(=C/SO)CN	342 ± 9	+57 ± 2


From CC(C(N)=O)C(=O)O
C/C=C(\N)O.O=C=O	115 ± 2	+82 ± 2  (loss of carbon dioxide)
C/C=C(/N)O.O=C=O	129 ± 2	+82 ± 2  (loss of carbon dioxide)
CC(C(=N)O)C(=O)O	196 ± 2	+55 ± 2  ([1,3] hydrogen shift)
CC1C(=O)NC1(O)O	241 ± 2	+117 ± 2
C/C(C(=O)O)=C(/N)O	256 ± 2	+57 ± 2  ([1,3] hydrogen shift)
CC(C(N)=O)=C(O)O	301 ± 2	+35 ± 2  ([1,3] hydrogen shift)


From CC[SiH](C)Cl.COC(N)(O)O
CC.CO[C@@](N)(O)O[Si@H](C)Cl	190 ± 3	-111 ± 3
C.CC[Si@@H](Cl)O[C@](N)(O)OC	199 ± 3	-106 ± 3
C.CC[SiH](Cl)COC(N)(O)O	359 ± 3	+11 ± 3


From C#CC(F)(CC)CO
C=C=C(F)CC.C=O	203 ± 2	+93 ± 2  (loss of formaldehyde)
C#C/C(=C/O)CC.F	257 ± 2	+32 ± 2  (loss of hydrogen fluoride)
C=C.C=C=C(F)CO	258 ± 2	+133 ± 2  (loss of ethylene)
C#C/C(=C/C)CO.F	262 ± 2	+52 ± 2  (loss of hydrogen fluoride)
CCC1(CO)C=C1F	305 ± 2	+113 ± 2
CCC1(F)C=COC1	335 ± 2	-114 ± 2


From CC/N=C(\CP)CCF
C=C(CCF)/N=C/C.P	245 ± 3	+93 ± 3
CCN/C(=C\CF)CP	258 ± 3	+17 ± 3  ([1,3] hydrogen shift)
C=C/C(CP)=N/CC.F	264 ± 3	+50 ± 3  (loss of hydrogen fluoride)
CCNC1(CCF)CP1	274 ± 3	+19 ± 3
C.C=N/C(=C\P)CCF	334 ± 3	+97 ± 3  (loss of methane)


From O/N=C1/C(F)=CC1Cl
ON=C=C(F)/C=C/Cl	155 ± 2	+49 ± 2  (ring opening)
Cl.O=NC1=CC=C1F	244 ± 2	+266 ± 2  (loss of hydrogen chloride)
[O-]/[NH+]=C1/C(F)=CC1Cl	246 ± 2	+57 ± 2  ([1,2] hydrogen shift)
ON(Cl)C1=C(F)C=C1	317 ± 9	+303 ± 2  ([1,5] shift of a group)


From O=C1CNCNO1
N=CNCC(=O)O	219 ± 2	-197 ± 2
NC1NCC(=O)O1	220 ± 2	-199 ± 2
C=NCC(=O)ON	262 ± 2	+31 ± 2
OC12CNCN1O2	288 ± 2	+62 ± 2
OC1=CNCNO1	299 ± 2	+75 ± 2  ([1,3] hydrogen shift)
OC12CN1CNO2	315 ± 2	+129 ± 2